Calculated reactions (electronic energies, gas phase; from a machine-learned potential, ±3 kJ/mol)

reaction, barrier (kJ/mol)
C#CC(O)(OCP)/C(C)=C/C>>C#CC(=O)/C(C)=C/C.OCP  175